Isomers by computed energy, kcal/mol (gas phase, electronic energies; best shapes found)

N#C/C(CF)=C(/S)Cl < N#C[C@]1(CF)S[C@H]1Cl < N#C/C(=C\F)C(S)Cl
0.0, 1.9 ± 0.6, 2.2 ± 0.6

C=CCC(=O)Cc1ccc(N)cc1 < C=C/C=C(/O)Cc1ccc(N)cc1 < C=C/C=C(/O)CC1=CCC(=N)C=C1
0.0, 4.8 ± 0.9, 31.7 ± 0.9

CC1S/C1=C(\Cl)C=C=O < CCC(=S)C(Cl)=C=C=O < CCC1=C(Cl)C(=O)[C]S1
0.0, 7.5 ± 0.6, 23.2 ± 0.6

O=CC/C=C(/O)CC1CO1 < O=C(/C=C\CO)CC1CO1 < O=C/C=C\[C@H](O)C[C@H]1CO1 < O=C/C=C\[C@@H](O)C[C@H]1CO1 < OC/C=C/C(O)=C\C1CO1 < O=C(C[C@H]1CO1)C[C@H]1CO1 < O/C(=C/[C@H]1CO1)C[C@H]1CO1
0.0, 1.9 ± 0.4, 2.9 ± 0.4, 5.6 ± 0.4, 11.7 ± 0.4, 13.4 ± 0.4, 22.4 ± 0.4

CCC(C)(N)C(N)=O < CCO/C(N)=C(/C)N < [CH2-]/C([NH3+])=C(\N)OCC
0.0, 36.4 ± 0.6, 100.0 ± 0.6

CSCC(=O)CCCl < CSC/C(O)=C/CCl < C=CC(O)(Cl)CSC
0.0, 11.1 ± 0.6, 12.5 ± 0.6